Easiest reactions found, calculated (gas phase, electronic energies; reactants and products apart; closed-shell steps only)

From C=C(Br)CCC.C=CC(=S)CN

| product | barrier (eV) | reaction energy (eV) |
|---|---|---|
| CCCC1(Br)CC=C(CN)SC1 | 0.80 ± 0.04 | -1.84 ± 0.04 |
| C=CC(CN)SC/C(Br)=C\CC | 1.10 ± 0.04 | -0.59 ± 0.04 |

* * *

From O=C(CO)C(S)CO

| product | barrier (eV) | reaction energy (eV) |
|---|---|---|
| C=O.OC/C(O)=C/S | 1.92 ± 0.02 | 1.29 ± 0.02 |
| OC[C@@]1(O)OC[C@@H]1S | 2.38 ± 0.02 | 0.54 ± 0.02 |
| OC/C(O)=C(\S)CO | 2.54 ± 0.02 | 0.50 ± 0.02 |
| O=CCC(O)(S)CO | 2.76 ± 0.02 | 0.01 ± 0.02 |
| O=C(CO)C(O)CS | 3.16 ± 0.03 | 0.02 ± 0.02 |
| O/C=C(/O)C(S)CO | 3.23 ± 0.02 | 0.61 ± 0.02 |
| CO.O=C(C=S)CO | 3.26 ± 0.02 | 1.32 ± 0.02 |
| O=C(/C=C/O)CO.S | 3.35 ± 0.09 | 0.62 ± 0.02 |
| O=CCO.OCC=S | 4.74 ± 0.03 | 1.27 ± 0.02 |
| C=O.O=CC(S)CO | 4.82 ± 0.02 | 1.20 ± 0.02 |

* * *

From CC(=O)C(C)=O.CN(N)[SiH3]

| product | barrier (eV) | reaction energy (eV) |
|---|---|---|
| CC(=O)C(C)(O)NN(C)[SiH3] | 1.19 ± 0.03 | -0.69 ± 0.03 |
| CC(=O)C=O.C[SiH2]N(C)N | 2.41 ± 0.03 | -0.16 ± 0.03 |
| CC(=O)CN(N)[SiH3].CC=O | 3.46 ± 0.03 | 0.03 ± 0.03 |

* * *

From C=C(CC)[C-]1C2O[S+]12.CC(C)=CN=O

| product | barrier (eV) | reaction energy (eV) |
|---|---|---|
| CCC1=C2SO[C@@H]2C(C)(C)[C@@H](N=O)C1 | 0.84 ± 0.10 | -1.48 ± 0.04 |
| C=C(CC)C1=[S+]OC1O[N-]C=C(C)C | 0.90 ± 0.10 | 0.26 ± 0.10 |

* * *

From CC(N)(C=O)NC(=O)C=O

| product | barrier (eV) | reaction energy (eV) |
|---|---|---|
| CC(=N)C(O)NC(=O)C=O | 1.60 ± 0.03 | -0.03 ± 0.03 |
| C/C(=N/C(=O)C=O)C(N)O | 2.37 ± 0.03 | 0.53 ± 0.03 |
| CC(=N)C=O.NC(=O)C=O | 2.39 ± 0.03 | 0.64 ± 0.03 |

* * *

From C=C(CN)C(C)(C)SCN

| product | barrier (eV) | reaction energy (eV) |
|---|---|---|
| CC(C)=C(C)CN.NC=S | 1.65 ± 0.03 | 0.17 ± 0.03 |

* * *

From CC#CC(N)Cl.C[SiH2]C(=O)Br

| product | barrier (eV) | reaction energy (eV) |
|---|---|---|
| C[SiH2]C(=O)/C(=C(/C)Br)C(N)Cl | 1.26 ± 0.03 | -1.16 ± 0.03 |
| C/C(=C/[C@@H](N)Cl)[Si@H](C)C(=O)Br | 1.99 ± 0.03 | -2.09 ± 0.03 |

* * *

From C=CC(C)SP.O=NP12=C(O)C1O2

| product | barrier (eV) | reaction energy (eV) |
|---|---|---|
| CC(OC1=P2(N=O)OC12)C(C)SP | 1.88 ± 0.10 | -0.78 ± 0.10 |
| CC(CCOC1=P2(N=O)OC12)SP | 2.06 ± 0.10 | -0.75 ± 0.10 |

* * *

From C#CC(CC)C(=O)O

| product | barrier (eV) | reaction energy (eV) |
|---|---|---|
| C=C=CCC.O=C=O | 1.84 ± 0.01 | -0.35 ± 0.02 |
| C#CC(CC)=C(O)O | 3.10 ± 0.01 | 0.81 ± 0.01 |
| CCc1ccoc1O | 3.22 ± 0.01 | -0.51 ± 0.01 |
| C#CCCC.O=C=O | 3.29 ± 0.01 | -0.32 ± 0.01 |

* * *

From CB1CN[SiH2]1.S=C1NC1=S

| product | barrier (eV) | reaction energy (eV) |
|---|---|---|
| C[B-]1(/[S+]=C2N=C/2S)CN[SiH2]1 | 2.15 ± 0.03 | -0.72 ± 0.03 |

* * *

From CCNCC(C)(C)CC

| product | barrier (eV) | reaction energy (eV) |
|---|---|---|
| C=C(C)CC.CCNC | 4.81 ± 0.03 | 1.02 ± 0.03 |

* * *

From CCC(=C=NNO)C(C)C

| product | barrier (eV) | reaction energy (eV) |
|---|---|---|
| CCC(C#N)C(C)C.N=O | 0.93 ± 0.03 | -0.68 ± 0.03 |
| CC/C(=C/N=N/O)C(C)C | 2.25 ± 0.03 | -1.20 ± 0.03 |
| C=CC.CCC#CNNO | 2.87 ± 0.03 | 1.82 ± 0.03 |
| C=C.CC(C)C#CNNO | 2.90 ± 0.03 | 1.71 ± 0.03 |